Computed reactions, easiest found (electronic energies, gas phase; reactants and products apart)

ONCC1CC1.S=C=NP1C=N1
  C#N.O[NH+](CC1CC1)/P=N/[C-]=S   energy change +2 ± 1 kcal/mol   Ea = 13 ± 1 kcal/mol

---

CC[C@H](O)[C@@H](O)Br
  Br.CCC(O)C=O   energy change +15 ± 1 kcal/mol   Ea = 32 ± 1 kcal/mol  (loss of hydrogen bromide)
  Br.CC[C@@H]1O[C@@H]1O   energy change +33 ± 1 kcal/mol   Ea = 43 ± 1 kcal/mol  (loss of hydrogen bromide)
  C/C=C/C(O)Br.O   energy change +17 ± 1 kcal/mol   Ea = 73 ± 1 kcal/mol  (loss of water)
  CC/C=C(/O)Br.O   energy change +19 ± 1 kcal/mol   Ea = 79 ± 1 kcal/mol  (loss of water)
  CC/C(O)=C\Br.O   energy change +17 ± 1 kcal/mol   Ea = 87 ± 1 kcal/mol  (loss of water)
  CCC(=O)C(O)Br.[H][H]   energy change +23 ± 1 kcal/mol   Ea = 90 ± 1 kcal/mol  (loss of hydrogen)

---

CCCC(CO)C(=S)C(C)=O
  C=O.CCC/C=C(/S)C(C)=O   energy change +21 ± 1 kcal/mol   Ea = 36 ± 1 kcal/mol  (loss of formaldehyde)
  CCC/C(CO)=C(/S)C(C)=O   energy change +2 ± 1 kcal/mol   Ea = 50 ± 1 kcal/mol
  C=C(O)C(=S)C(CO)CCC   energy change +10 ± 1 kcal/mol   Ea = 70 ± 1 kcal/mol  ([1,3] hydrogen shift)
  C=O.CCCCC(=S)C(C)=O   energy change +19 ± 1 kcal/mol   Ea = 87 ± 1 kcal/mol  (loss of formaldehyde)

---

CCC1=C(O)OC(CC)ON1
  CCC(=N)C(=O)O.CCC=O   energy change -44 ± 1 kcal/mol   Ea = 13 ± 1 kcal/mol  (retro-[4+2] cycloaddition)
  CC[C@H]1ON[C@@H](CC)C(=O)O1   energy change -21 ± 1 kcal/mol   Ea = 52 ± 1 kcal/mol  ([1,3] hydrogen shift)

---

O=C(F)N1[C@H]2C[C@H]21
  C=C/C=N\C(=O)F   energy change -41 ± 1 kcal/mol   Ea = 32 ± 1 kcal/mol
  O/C(F)=N\C1C=C1   energy change +8 ± 1 kcal/mol   Ea = 50 ± 1 kcal/mol

---

C/C=C(/N)SN/C=C/C
  C[C@H](C=N)[C@H](C)C(N)=S   energy change -31 ± 1 kcal/mol   Ea = 21 ± 1 kcal/mol  ([3,3] sigmatropic shift)

---

C=CN(C)SCC(C)Cl
  C/C=N\C.CC(Cl)C=S   energy change +15 ± 1 kcal/mol   Ea = 44 ± 1 kcal/mol
  [CH2-]/[N+](=C\C)SCC(C)Cl   energy change +32 ± 1 kcal/mol   Ea = 54 ± 1 kcal/mol  ([1,4] hydrogen shift)
  C=CN(C)S/C=C/C.Cl   energy change +18 ± 1 kcal/mol   Ea = 55 ± 1 kcal/mol  (loss of hydrogen chloride)
  C=CN(C)S/C=C\C.Cl   energy change +20 ± 1 kcal/mol   Ea = 58 ± 1 kcal/mol  (loss of hydrogen chloride)
  C=C(C)Cl.C=CN(C)S   energy change +25 ± 1 kcal/mol   Ea = 60 ± 1 kcal/mol

---

C=C1NCC1(S)Cl
  C[C@]12NC[C@@]1(Cl)S2   energy change -3 ± 1 kcal/mol   Ea = 31 ± 1 kcal/mol
  C=C1NCC1=S.Cl   energy change +10 ± 1 kcal/mol   Ea = 41 ± 1 kcal/mol  (loss of hydrogen chloride)
  C=C(NC)C(=S)Cl   energy change -14 ± 1 kcal/mol   Ea = 71 ± 1 kcal/mol

---

NNC1NCO1
  C=O.N=CNN   energy change -2 ± 1 kcal/mol   Ea = 26 ± 1 kcal/mol  (retro-[2+2] cycloaddition)
  C=N.NNC=O   energy change -11 ± 1 kcal/mol   Ea = 35 ± 1 kcal/mol  (retro-[2+2] cycloaddition)

---

CCCC(=O)C(S)CCl
  CCC[C@]1(O)S[C@H]1CCl   energy change +10 ± 1 kcal/mol   Ea = 38 ± 1 kcal/mol
  C=C(S)C(=O)CCC.Cl   energy change +16 ± 1 kcal/mol   Ea = 65 ± 1 kcal/mol  (loss of hydrogen chloride)
  CCC/C(O)=C(\S)CCl   energy change +10 ± 1 kcal/mol   Ea = 70 ± 1 kcal/mol  ([1,3] hydrogen shift)
  CC/C=C(/O)C(S)CCl   energy change +12 ± 1 kcal/mol   Ea = 73 ± 1 kcal/mol  ([1,3] hydrogen shift)
  CCC.O=C1SC1CCl   energy change +28 ± 1 kcal/mol   Ea = 73 ± 1 kcal/mol
  CC/C=C(\O)C(S)CCl   energy change +11 ± 1 kcal/mol   Ea = 76 ± 1 kcal/mol  ([1,3] hydrogen shift)
  CCCC=O.S=CCCl   energy change +32 ± 1 kcal/mol   Ea = 78 ± 2 kcal/mol
  CCCC(=O)C=S.CCl   energy change +27 ± 1 kcal/mol   Ea = 90 ± 1 kcal/mol  (loss of chloromethane)

---

C=NP(O)C(=C)O
  C=[NH+]P([O-])C(=C)O   energy change +6 ± 1 kcal/mol   Ea = 31 ± 1 kcal/mol  ([1,3] hydrogen shift)
  C=N/[P+]([O-])=C(/C)O   energy change +8 ± 1 kcal/mol   Ea = 34 ± 1 kcal/mol  ([1,4] hydrogen shift)
  C#N.C/C(O)=P/O   energy change +9 ± 1 kcal/mol   Ea = 43 ± 1 kcal/mol  (loss of hydrogen cyanide)
  C/N=P/O.C=C=O   energy change +11 ± 1 kcal/mol   Ea = 44 ± 1 kcal/mol  (loss of ketene)

---

CN[C@H]1C=C(S)[C@H](O)C1
  C[NH2+][C@H]1C=C([S-])[C@H](O)C1   energy change +21 ± 1 kcal/mol   Ea = 50 ± 1 kcal/mol  ([1,5] hydrogen shift)
  CN[C@H]1CC(=S)[C@H](O)C1   energy change -4 ± 1 kcal/mol   Ea = 51 ± 1 kcal/mol
  CN.OC1=C(S)C=CC1   energy change +14 ± 1 kcal/mol   Ea = 56 ± 1 kcal/mol  (loss of methylamine)
  CNC1=CC(S)=CC1.O   energy change +3 ± 1 kcal/mol   Ea = 68 ± 1 kcal/mol  (loss of water)
  CN1[C@@H]2C[C@@H](O)[C@@]1(S)C2   energy change +14 ± 1 kcal/mol   Ea = 72 ± 2 kcal/mol
  C/N=C\C=C(\S)C(C)O   energy change +9 ± 1 kcal/mol   Ea = 98 ± 1 kcal/mol